Computed activation energies (electronic energies, gas phase; relative to separate molecules; closed-shell steps only; machine-learned potential, ±3 kJ/mol)

product, barrier (kJ/mol)

CC1=C(OC=O)CC(S)C1
CC1=C(O)CC(S)C1.[C-]#[O+]	266  (loss of carbon monoxide)
C=C1CC(S)CC1=O.C=O	272  (loss of formaldehyde)
CC(C)=C(CC=S)OC=O	319
C/C(CC=S)=C(/C)OC=O	321

C/C=C\CC=O.O=C1CC=CP1
CC[C@H](CC=O)[C@H]1C=PC(=O)C1	102  (addition)
C=C[C@H](CC=O)[C@@H]1CCC(=O)P1	147  (addition)

C[C@H]1CCC[C@@]1(C)CN
C=N.C[C@H]1CCC[C@@H]1C	436
C=C(CN)CCCCC	446
C=C(CN)C(C)CCC	467